Isomers by computed energy, kJ/mol (gas phase, no zero-point energy; best shapes found; from a machine-learned potential)

| isomer | energy |
|---|---|
| C[C@@H]1C/C(=C\Br)[C@@H](C)[C@@H]1Br | 0 |
| CC1(CBr)CC/C(=C/Br)C1 | 3 ± 3 |
| C=C/C(=C/Br)CC(C)CBr | 66 ± 3 |
| C[C@@H](CBr)CC1=CC[C@@H]1Br | 91 ± 3 |

| isomer | energy |
|---|---|
| O=C/C(O)=C/C(=O)Cc1cccs1 | 0 |
| O=CC(=O)/C=C(\O)Cc1cccs1 | 1 ± 4 |
| C=C1SC=C[C@@H]1[C@](O)(C=O)C=C=O | 149 ± 4 |

| isomer | energy |
|---|---|
| CC#CC(C)CC=O | 0 |
| C=C1OC(C)/C1=C\C | 7 ± 1 |
| C=COC(C)=C=CC | 75 ± 1 |

| isomer | energy |
|---|---|
| O=C(/C=C\O)Cc1ccc(F)cc1 | 0 |
| O=C/C=C(\O)Cc1ccc(F)cc1 | 1 ± 4 |
| O=CCC(=O)Cc1ccc(F)cc1 | 20 ± 4 |
| O=C1CC2=C[C@@H]3C(F)=C[C@H]2[C@H](O)[C@H]13 | 304 ± 4 |

| isomer | energy |
|---|---|
| CSC(=O)/C=C(\O)C[Si](C)(C)C | 0 |
| CSC(=O)CC(=O)C[Si](C)(C)C | 9 ± 4 |
| CC(C(=O)C[Si](C)(C)C)C(O)=S | 22 ± 4 |
| CS/C(O)=C/C(=O)C[Si](C)(C)C | 24 ± 4 |
| CS/C(O)=C/C(O)=C/[Si](C)(C)C | 115 ± 4 |

| isomer | energy |
|---|---|
| C=C=C1CCCC1=O | 0 |
| C#CC1=C(O)CCC1 | 30 ± 1 |
| C=C=C1CCC=C1O | 35 ± 1 |